Calculated relative energies of isomers, eV (gas phase, electronic energies; best shapes found; machine-learned potential, ±0.018 eV)

isomer,energy
CN(C=S)[SiH](C)C,0.00
C/N=C\S[SiH](C)C,0.41
CN1SC1[SiH](C)C,1.86

isomer,energy
CC1(CS)CS1,0.00
CCC(=S)CS,0.03
C=C(S)CCS,0.20
SCC1(S)CC1,0.49